Addition: 10 computed examples (electronic energies, gas phase; relative to separate molecules; closed-shell steps only; machine-learned potential)

(reaction energy, barrier; kcal/mol)
CC#CC(C)=N.CC1=C=C(N)S1>>CC(N)=C=C(C)C1=C(C)SC1=N  -75.9 ± 0.8  -0.3 ± 0.8
C#CC(=C)C#C.CC(=S)C=O>>C#CC(=C)C#CS/C(C)=C\O  -17.1 ± 0.8  28.4 ± 0.8
CB1C=CCC1.O=NC1=COC1>>CB1CC[C@@H]([C@@H]2OC=C2N=O)C1  -22.5 ± 0.8  30.4 ± 2.2
C=C(N)C(C)C.C=CC#CPC>>CPC#CC(C)CC(N)=C(C)C  -24.4 ± 0.8  32.0 ± 0.8
C=C=C(Br)PS.FC1=NOCN1>>C=C(C(Br)PS)N1OCN=C1F  -30.6 ± 0.8  33.4 ± 0.8
C=C(Cl)C(=O)Cl.CC#C[SiH2]C>>C=C=C([SiH2]C)C(C)(Cl)C(=O)Cl  -18.0 ± 0.8  35.2 ± 0.8
C=CSCCBr.OC1C=C1CF>>C[C@@H](SCCBr)[C@@H]1/C(=C/F)[C@H]1O  -33.9 ± 0.8  40.8 ± 0.8
C/C=C/N=C/C.C=CC(C)NS>>C=C[C@@H](C)N(S)[C@@H](C)N/C=C/C  -10.8 ± 0.8  52.6 ± 0.8
Cc1occc1Cl.N/N=C\Cl>>C[C@@]1(N/N=C\Cl)OC=C[C@H]1Cl  -8.6 ± 0.8  64.6 ± 0.8
C=NPCC.CPC(C)CN>>CCPNCP(C)C(C)CN  -25.1 ± 0.8  67.8 ± 0.8